Easiest reactions found, calculated (electronic energies, gas phase; products apart; closed-shell steps only; from a machine-learned potential)

reaction, reaction energy, barrier (kcal/mol)
CNC(C)OC(=N)N -> C/C=N\C.NC(N)=O | +2.3 ± 0.6 | 17.7 ± 0.6
CNC(C)OC(=N)N -> C/C=N\C.N=C(N)O | +17.2 ± 0.6 | 34.5 ± 0.6
CNC(C)OC(=N)N -> CNC(C)O.N=C=N | +26.6 ± 0.6 | 61.4 ± 0.6
CNC(C)OC(=N)N -> CNC(C)O.N#CN | +23.1 ± 0.6 | 75.0 ± 0.6
COC(=O)C(Cl)CN -> C=N.CO/C(O)=C/Cl | +49.7 ± 0.6 | 54.0 ± 0.6
COC(=O)C(Cl)CN -> COC(=O)CC(N)Cl | -8.8 ± 0.6 | 54.8 ± 0.6
COC(=O)C(Cl)CN -> C=C(Cl)C(=O)OC.N | +15.6 ± 0.6 | 55.4 ± 0.6
COC(=O)C(Cl)CN -> COC(=O)/C=C/N.Cl | +6.0 ± 0.6 | 59.8 ± 0.6
COC(=O)C(Cl)CN -> CO[C@@]1(O)NC[C@@H]1Cl | +24.9 ± 0.6 | 61.0 ± 0.6
COC(=O)C(Cl)CN -> CO[C@@]1(O)NC[C@H]1Cl | +26.4 ± 0.6 | 61.2 ± 0.6
COC(=O)C(Cl)CN -> CO.O=C1NCC1Cl | +27.1 ± 0.6 | 64.1 ± 0.6
COC(=O)C(Cl)CN -> CO/C(O)=C(\Cl)CN | +22.6 ± 0.6 | 73.0 ± 0.6
COC(=O)C(Cl)CN -> C=O.NCC(Cl)[C]O | +80.9 ± 0.6 | 108.6 ± 0.6
C=C1[C@@](C)(P)C[C@@]1(C)[C@@H](O)[SiH3] -> C[C@@]12O[C@@H]([SiH3])[C@]1(C)C[C@]2(C)P | +2.8 ± 0.8 | 64.1 ± 0.8
C=C1[C@@](C)(P)C[C@@]1(C)[C@@H](O)[SiH3] -> C=C(C)C(O)[SiH3].C=C=C(C)P | +30.2 ± 0.8 | 78.9 ± 2.1
C=C1[C@@](C)(P)C[C@@]1(C)[C@@H](O)[SiH3] -> C[C@@]12C[C@](C)(P)[C@H]1CO[C@H]2[SiH3] | +21.9 ± 0.8 | 87.0 ± 0.8
N=C(SCF)N(O)C(O)NS -> N/C(=N\O)SCF.O=CNS | -0.5 ± 0.8 | 31.0 ± 0.8
N=C(SCF)N(O)C(O)NS -> N=C(SCF)N(O)/C=N/S.O | +13.3 ± 0.8 | 58.4 ± 0.8
N=C(SCF)N(O)C(O)NS -> N=C(SCF)[NH+]([O-])C(O)NS | +19.9 ± 0.8 | 66.8 ± 0.8
C[C@@](F)(Cl)[C@]1(C)CO1 -> C=C(F)C1(C)CO1.Cl | +21.2 ± 0.6 | 54.0 ± 0.6
C[C@@](F)(Cl)[C@]1(C)CO1 -> C[C@@H](C=O)[C@](C)(F)Cl | -19.0 ± 0.6 | 61.0 ± 2.1
C[C@@](F)(Cl)[C@]1(C)CO1 -> C=C(CO)C(C)(F)Cl | -6.2 ± 0.6 | 63.8 ± 0.6
C[C@@](F)(Cl)[C@]1(C)CO1 -> C=C(Cl)C1(C)CO1.F | +16.6 ± 0.6 | 65.8 ± 0.6
C[C@@](F)(Cl)[C@]1(C)CO1 -> C[C@@]1([C@H](F)CCl)CO1 | +4.7 ± 0.6 | 78.9 ± 0.6
CN[C@@]1(C=S)NO[C@@H]1O -> CNC1=CSN1.O=CO | -31.4 ± 0.6 | 36.2 ± 0.7
CN[C@@]1(C=S)NO[C@@H]1O -> CNC(C=O)(C=S)NO | -6.5 ± 0.6 | 42.9 ± 0.6
CN[C@@]1(C=S)NO[C@@H]1O -> CNC(=N)C=S.O=CO | -59.3 ± 0.6 | 43.6 ± 2.1
CN[C@@]1(C=S)NO[C@@H]1O -> CN1[C@H](S)[C@@]12NO[C@@H]2O | +14.1 ± 0.6 | 43.8 ± 0.6
CN[C@@]1(C=S)NO[C@@H]1O -> CN/C(=[NH+]/[O-])C(O)C=S | -11.2 ± 0.6 | 44.6 ± 2.1
CN[C@@]1(C=S)NO[C@@H]1O -> C=N.OC1ON/C1=C\S | +20.4 ± 0.6 | 52.1 ± 0.7